Loss of nitrogen: 6 computed examples (gas phase, no zero-point energy; products apart; closed-shell steps only; machine-learned potential)

barrier, reaction energy in kcal/mol
C/C=N/CN=N>>C=NCC.N#N  12.0 ± 0.5  -50.6 ± 0.4
CB(N=N)C(F)CO>>CBC(F)CO.N#N  24.1 ± 0.6  -27.6 ± 0.6
C/C=N/CN=N>>N#N.[CH2-]/[NH+]=C/C  25.5 ± 0.4  -17.9 ± 0.4
N=NCN>>N#N.[CH2-][NH3+]  25.5 ± 0.3  14.4 ± 0.3
OC1COCN=N1>>N#N.OC1COC1  41.3 ± 2.1  -32.9 ± 0.5
N=NC1CNC1>>C1CNC1.N#N  59.8 ± 2.0  -52.8 ± 0.4